[1,5] shift of a group, calculated (gas phase, electronic energies; closed-shell steps only)

reaction energy, barrier in kJ/mol
CC/N=C(/F)C(=S)NSC → C=N/C(F)=C(/NSC)SC: 82 ± 3, 307 ± 3
CCSC1=C(F)OCC1=O → CCS/C(C(=O)F)=C1/CO1: 101 ± 3, 171 ± 3
CC(/C=N\C=O)(CCl)[SiH2]O → CO/C=N\C=C(\CCl)[SiH2]O: 63 ± 3, 314 ± 3
N#C/N=C1\CO1 → O=C1CN=C=N1: 67 ± 2, 124 ± 2
C=C(/C=C\ON)/C=C/C → C/C=C/C(=C/C=O)CN: -198 ± 3, 124 ± 9
C[C@@H]1C[C@@H](C)C(=C=O)N=N1 → CC(=O)C1=NN=CCC1C: -65 ± 3, 329 ± 9
CNC1=C(C)C(OC)C=C1Cl → CNC1=C(Cl)C(OC)C=C1C: 2 ± 3, 183 ± 3
C=C=C/C=C\CO → C=C/C=C\C(=C)O: -86 ± 1, 155 ± 1
C=C(C)C=C=C(O)Cl → C/C(=C/C#CCl)CO: 30 ± 2, 304 ± 2
CSCC1=CCC(C)C=C1O → CSCC1=C(O)C=CCC1C: -2 ± 3, 277 ± 3
C=C=C(F)/C(S)=C\C(C)SS → C=C(C)/C(F)=C(S)\C=C/SS: -79 ± 3, 274 ± 3
C=CC#C[C@@]1(C)O[C@@H]1C → CC1=C=C=CCOC1C: 73 ± 2, 315 ± 9